Easiest reactions found, calculated (gas phase, no zero-point energy; relative to separate molecules; products apart, ions in contact; closed-shell steps only; machine-learned potential)

product, reaction energy, barrier (kcal/mol)

COCS.[CH2-][S+](C)C
COC[S-].C[S+](C)C	-15.0 ± 0.6	0.0 ± 0.6
CSC.[CH2-][SH+]COC	9.3 ± 0.6	33.5 ± 0.6
COCC[S+](C)C.[SH-]	-21.5 ± 0.6	51.8 ± 0.6

* * *

CC1=C(OF)C1(F)OCl
C/C(C(=O)F)=C(\F)OCl	-127.5 ± 0.6	3.7 ± 0.6
C/C(C(=O)F)=C(/F)OCl	-127.5 ± 0.6	6.7 ± 0.7

* * *

O=C(Cl)C1=NSSCCO1
O=C(Cl)/C(N=S)=[O+]/CC[S-]	52.7 ± 2.1	58.4 ± 2.1
O=C(Cl)C(N=S)OCC=S	50.0 ± 2.1	60.3 ± 0.7
C=CSSNC(=O)C(=O)Cl	-6.5 ± 0.7	62.4 ± 0.7
CC1OC(C(=O)Cl)=NS1=S	6.9 ± 0.7	72.3 ± 0.7

* * *

C=C(C)[C@]12C[C@@H]1C2=S
C=CC(=C=S)C(=C)C	-17.5 ± 0.6	37.0 ± 0.6
C=C(C)C(=C)C=C=S	-17.0 ± 0.6	41.5 ± 0.6
CC(C)=C1C=CC1=S	-17.1 ± 0.6	51.1 ± 0.6
C=C(C)C1=CCC1=S	-18.8 ± 0.6	63.0 ± 2.1

* * *

C[C@@H](C=O)[C@H](C)CCl
C=C(C)C(C)C=O.Cl	17.0 ± 0.6	58.9 ± 0.6
C/C=C\O.C=CCCl	34.5 ± 0.6	61.4 ± 0.6
C/C=C/O.C=CCCl	34.7 ± 0.6	62.0 ± 0.6
C/C=C/Cl.C/C=C\O	32.8 ± 0.6	65.2 ± 0.6
C/C=C(/C)CCl.C=O	30.1 ± 0.6	73.2 ± 0.6
C/C(=C/O)C(C)CCl	8.0 ± 0.6	73.8 ± 0.6
CC(C)C(C)C(=O)Cl	-11.9 ± 0.6	77.7 ± 0.6
C[C@@H]1[C@@H](CCl)C[C@H]1O	11.4 ± 0.6	80.1 ± 2.1
C=CC(C)CCl.C=O	32.4 ± 0.6	82.2 ± 0.6
C=CC(C)C=O.CCl	26.5 ± 0.6	92.7 ± 2.1

* * *

C/C(C(=O)O)=C(/Cl)C(F)=C=S
CC1(C(=O)O)C(=S)C(F)=C1Cl	-12.6 ± 0.8	18.1 ± 0.8
C=C(C(=O)O)/C(Cl)=C(/F)C=S	-11.8 ± 0.8	23.5 ± 0.8
O=C(O)C1=C(Cl)C(F)[C]SC1	14.6 ± 0.8	63.6 ± 2.1